Isomers by computed energy, kJ/mol (gas phase, electronic energies; best shapes found; ±2 kJ/mol)

isomer,energy
C[C@H]1CO[C@@H](Cl)C1(N)N,0
C=C(C)C(N)(N)C(O)Cl,17
CC1(C)N[C@]1(N)[C@H](O)Cl,55

isomer,energy
OC1=NN(S)C2CN2C1,0
C=NC/C=C(O)\N=N\S,6
O[C@]1(/N=N/S)CN2C[C@@H]21,89
O[C@]1(NN=S)CN2C[C@@H]21,95

isomer,energy
C=CC(=N)C=C,0
C=CC1=CCN1,69
C/C=C1\C=CN1,77
C1=C2NCC2C1,217
C=[C-]C1=CC[NH2+]1,339

isomer,energy
CC(=S)/C=C(\C)C=O,0
C=C(S)/C=C(\C)C=O,14
C=C(C=O)/C=C(\C)S,26
CC(=C=O)/C=C(\C)S,26

isomer,energy
CC(C)(S)C(=O)Cl,0
CC(S)CC(=O)Cl,3
CC(=S)C(C)(O)Cl,40
CC(=S)CC(O)Cl,53
C[C@]1(S)C[C@@]1(O)Cl,122

isomer,energy
CPCOC(=N)C=N,0
CP1COC1(N)C=N,22
CPCOC(N)=C=N,119

isomer,energy
N#CCC(F)=S,0
N#CC(=S)CF,44
N#CC1(F)CS1,45
C=C(C#N)SF,81

isomer,energy
O=c1ccon1/C(Br)=N/O,0
OC12C=CON1C(Br)=NO2,25
O=NC(Br)n1occc1=O,44
O=C/C=C1/ON1C(Br)N=O,234
O=NC(Br)N1OC=C=C1O,266

isomer,energy
C/C=N/C(C)=C(C)C,0
C/C=N/C=C/C(C)C,3
C=C(C)C(C)/N=C/C,9
C=C(C)C/C=N/CC,16
C/C=N/C1CC1(C)C,32

isomer,energy
C=C1CC(=O)C(C)(Cl)C1,0
CC1=CC(=O)C1(C)CCl,66
C=CCC(=O)/C(C)=C/Cl,75
C=C1CC(=O)C1(C)CCl,91
C=C(CCl)C(=C)CC=O,93
C[C@]12CC(=O)[C@@]1(CCl)C2,100
C=C1C=C(O)C1(C)CCl,123